Computed reactant, transition state and product (gas phase, electronic energies; ±0.6 kcal/mol)

CC/C=N/CC(=O)OC → CC[C@@H]1N=C[C@H](OC)O1

Start (Å)
C -0.388 1.179 1.072
N 0.226 0.104 1.350
C -0.444 -1.124 0.984
C 0.218 2.522 1.300
C 0.450 3.235 -0.031
C 0.020 -1.588 -0.382
O 0.350 -0.863 -1.281
O -0.036 -2.925 -0.478
C 0.309 -3.438 -1.769
H -1.385 1.161 0.612
H -1.533 -1.012 0.914
H -0.229 -1.902 1.712
H -0.458 3.116 1.920
H 1.152 2.391 1.843
H -0.484 3.348 -0.580
H 0.867 4.228 0.127
H 1.136 2.664 -0.653
H 0.233 -4.515 -1.683
H -0.381 -3.062 -2.520
H 1.319 -3.141 -2.034

Saddle point (Å), 67.8 kcal/mol above the start
C -0.380 1.199 1.006
N -0.240 0.126 1.702
C -0.431 -1.103 1.330
C 0.489 2.388 1.203
C 1.056 2.845 -0.142
C -0.405 -1.388 -0.131
O -0.258 -0.446 -0.956
O 0.117 -2.659 -0.360
C -0.048 -3.069 -1.710
H -1.210 1.271 0.311
H -1.591 -1.543 0.168
H -0.652 -1.891 2.033
H -0.109 3.193 1.639
H 1.283 2.140 1.905
H 0.254 3.102 -0.832
H 1.687 3.721 -0.007
H 1.642 2.050 -0.598
H 0.394 -4.057 -1.782
H -1.108 -3.120 -1.970
H 0.452 -2.380 -2.387

Product (Å), +10.0 kcal/mol from the start
C -0.762 0.973 0.616
N -1.029 0.331 1.889
C -1.083 -0.919 1.677
C 0.595 1.645 0.623
C 0.880 2.356 -0.691
C -0.835 -1.290 0.238
O -0.844 -0.043 -0.398
O 0.400 -1.945 0.180
C 0.730 -2.344 -1.140
H -1.553 1.695 0.406
H -1.605 -1.917 -0.225
H -1.238 -1.641 2.468
H 0.617 2.347 1.457
H 1.345 0.876 0.820
H 0.147 3.143 -0.873
H 1.867 2.814 -0.680
H 0.837 1.657 -1.524
H 1.666 -2.890 -1.079
H -0.045 -2.995 -1.552
H 0.850 -1.476 -1.788

Bond lengths, start to saddle to product (Å; atoms in order): C3–H11 1.10, 1.70, 2.21; C1–O7 3.20, 2.56, 1.44; C6–H11 2.10, 1.23, 1.09